Lowest calculated barriers found (gas phase, no zero-point energy; reactants and products apart; ±0.6 kcal/mol)

Start: BO.ClCCCBr
  OBC(CCl)CBr.[H][H]   barrier 48.2 kcal/mol; ΔE 3.4 kcal/mol
  OBC(Cl)CCBr.[H][H]   barrier 51.9 kcal/mol; ΔE 1.7 kcal/mol
  CCCBr.OBCl   barrier 57.6 kcal/mol; ΔE -37.3 kcal/mol

* * *

Start: BO.OCCBr
  OBOCCBr.[H][H]   barrier 24.5 kcal/mol; ΔE -27.5 kcal/mol
  OBC(O)CBr.[H][H]   barrier 42.9 kcal/mol; ΔE 0.6 kcal/mol

* * *

Start: BO.CC(Br)CN
  NCC(Br)CBO.[H][H]   barrier 43.3 kcal/mol; ΔE 2.8 kcal/mol

* * *

Start: BO.BrCCc1cccs1
  OBC1C=C(CCBr)SC1   barrier 28.9 kcal/mol; ΔE -13.4 kcal/mol
  OBC1(CCBr)CC=CS1   barrier 29.1 kcal/mol; ΔE -11.7 kcal/mol
  OB[C@@H]1C=CS[C@H]1CCBr   barrier 29.2 kcal/mol; ΔE -12.5 kcal/mol
  O/[BH-]=C1/C=[S+]C(CCBr)=C1.[H][H]   barrier 38.5 kcal/mol; ΔE -3.5 kcal/mol
  OBC1(CCBr)C=CCS1   barrier 43.1 kcal/mol; ΔE -12.8 kcal/mol
  BOC1(CCBr)CC=CS1   barrier 52.9 kcal/mol; ΔE 6.4 kcal/mol
  BOC1C=C(CCBr)SC1   barrier 53.2 kcal/mol; ΔE 4.9 kcal/mol

* * *

Start: BO.CC(Br)CCO
  CC(Br)CCOBO.[H][H]   barrier 24.6 kcal/mol; ΔE -27.8 kcal/mol
  OBCC(Br)CCO.[H][H]   barrier 45.5 kcal/mol; ΔE 3.9 kcal/mol
  CC(Br)(BO)CCO.[H][H]   barrier 45.8 kcal/mol; ΔE 3.2 kcal/mol
  BOC(C)CCO.Br   barrier 47.6 kcal/mol; ΔE 6.8 kcal/mol

* * *

Start: BO.N#CCCCBr
  OB/N=C/CCCBr   barrier 20.9 kcal/mol; ΔE -28.4 kcal/mol
  N#CCCC(Br)BO.[H][H]   barrier 44.1 kcal/mol; ΔE 1.1 kcal/mol
  N=C(BO)CCCBr   barrier 46.2 kcal/mol; ΔE -14.2 kcal/mol
  N#CC(BO)CCBr.[H][H]   barrier 46.4 kcal/mol; ΔE 2.2 kcal/mol
  BOC(=N)CCCBr   barrier 50.8 kcal/mol; ΔE -1.7 kcal/mol